Calculated reactions, lowest barriers found (gas phase, no zero-point energy; reactants and products apart; closed-shell steps only; machine-learned potential)

Start: ClC1C=NCO1.N=C(O)/C=C/O

| product | barrier (kJ/mol) | reaction energy (kJ/mol) |
|---|---|---|
| OC1=C[C@H](O)N2CO[C@H](Cl)[C@H]2N1 | 111 ± 4 | -55 ± 4 |
| N=C(O)[C@H](C=O)N1CO[C@H](Cl)C1 | 171 ± 4 | -36 ± 4 |
| N/C(O)=C\[C@H](O)[C@]1(Cl)C=NCO1 | 184 ± 4 | -51 ± 4 |
| N/C(O)=C\[C@H](O)[C@@H]1N=C[C@@H](Cl)O1 | 196 ± 4 | -55 ± 4 |
| OC1=C[C@H](O)[C@@H]2[C@H](Cl)OCN2N1 | 196 ± 4 | +42 ± 4 |

* * *

Start: CP1NBOC1Br

| product | barrier (kJ/mol) | reaction energy (kJ/mol) |
|---|---|---|
| CP1=CO[BH-](Br)[NH+]=1 | 144 ± 2 | +77 ± 2 |
| C=PC(Br)OBN | 302 ± 2 | +115 ± 2 |
| B/[NH+]=P(\C)=C(/[O-])Br | 321 ± 2 | +143 ± 2 |

* * *

Start: C=C1CC1(O)F.NN/C=C(/N)S

| product | barrier (kJ/mol) | reaction energy (kJ/mol) |
|---|---|---|
| NN[C@H](C[C@@H]1C[C@]1(O)F)C(N)=S | 69 ± 4 | -228 ± 4 |
| NN[C@H](C[C@@H]1C[C@@]1(O)F)C(N)=S | 72 ± 4 | -239 ± 4 |
| C[C@]1([C@@H](NN)C(=N)S)C[C@]1(O)F | 91 ± 4 | -184 ± 4 |
| C[C@]1([C@H](NN)C(=N)S)C[C@@]1(O)F | 107 ± 4 | -180 ± 4 |
| N[NH+]1[CH-]C(N)(S)C2(C1)CC2(O)F | 111 ± 4 | +8 ± 4 |
| C=C1C[C@]1(F)O[C@@H](NN)[C@@H](N)S | 133 ± 4 | -66 ± 4 |

* * *

Start: BC(C=O)CNSC#CNN

| product | barrier (kJ/mol) | reaction energy (kJ/mol) |
|---|---|---|
| B/C=C/O.C=NSC#CNN | 142 ± 3 | +68 ± 3 |
| BC(C=O)CN.NN=C=C=S | 151 ± 3 | +17 ± 3 |
| N=C[C@H]([BH2-][C@@H](C#[S+])NN)C=O | 178 ± 3 | -47 ± 3 |
| BC(C=O)CNS/C=[C-]/[NH+]=N | 213 ± 3 | +79 ± 3 |
| BC(C=O)CNS[C]/C=N\N | 254 ± 3 | +10 ± 3 |

* * *

Start: COC1=C(C)N(Cl)CC1

| product | barrier (kJ/mol) | reaction energy (kJ/mol) |
|---|---|---|
| COC1=CCN=C1C.Cl | 47 ± 3 | -93 ± 3 |

* * *

Start: C/C(N=O)=N/NC(C)C(C)C

| product | barrier (kJ/mol) | reaction energy (kJ/mol) |
|---|---|---|
| C.C/C(N=O)=N/N=C/C(C)C | 417 ± 9 | +84 ± 9 |
| C/C=N/N=C(/C)N=O.CCC | 430 ± 3 | +97 ± 9 |